Calculated reaction energies (gas phase, no zero-point energy; reactants and products apart; closed-shell steps only; ±0.6 kcal/mol)

reaction, reaction energy (kcal/mol)
C[C@H](CO)[C@@](C)(O)F >> CC(=O)C(C)CO.F  10.0
C[C@H](CO)[C@@](C)(O)F >> C/C(O)=C(\C)CO.F  21.9
C[C@H](CO)[C@@](C)(O)F >> C=C(C)C(C)(O)F.O  13.5
C[C@H](CO)[C@@](C)(O)F >> C=C(F)C(C)CO.O  25.4
C[C@H](CO)[C@@](C)(O)F >> C/C(F)=C(/C)CO.O  24.2
C[C@H](CO)[C@@](C)(O)F >> CC(=O)F.CCCO  9.1
C[C@H](CO)[C@@](C)(O)F >> C.CC(CO)C(=O)F  7.2
C[C@H](CO)[C@@](C)(O)F >> C=O.CCC(C)(O)F  21.2
C[C@H](CO)[C@@](C)(O)F >> CC(C)(F)C(O)CO  9.2
CC/C(Cl)=C1\C=NOCC1 >> CC/C(Cl)=C(\C=N)CC=O  -22.8
NN=C=S.O=C=NSC=O >> O=C=NSC(O)NN=C=S  -5.9
NN=C=S.O=C=NSC=O >> O=CS/N=C(/O)NN=C=S  -5.5
NN=C=S.O=C=NSC=O >> N=NC(=S)C(O)SN=C=O  6.3
NN=C=S.O=C=NSC=O >> N=NC(=S)/C(O)=N\SC=O  11.9
NN=C=S.O=C=NSC=O >> N#CSO/C(N)=N/SC=O  -15.2
BC(=C)[C@H]1C[C@@H](C)N1 >> BNC(C)CC=C=C  -27.2
BC(=C)[C@H]1C[C@@H](C)N1 >> BC[C@@H]1C[C@@H]2C[C@H]1N2  1.6
BC(=C)[C@H]1C[C@@H](C)N1 >> BC=C.CC1CC=N1  23.0
COC1=C(P)[C@H]2S[C@H]2S1 >> COc1sc(S)cc1P  -12.7
COC1=C(P)[C@H]2S[C@H]2S1 >> COc1scc(S)c1P  -12.8
NC1CS[SiH2]C=C1S >> NC1CS[SiH2]CC1=S  -4.3
NC1CS[SiH2]C=C1S >> SC1=C[Si@H]2N[C@@H]1CS2.[H][H]  10.8
NC1CS[SiH2]C=C1S >> C=C(N)/C(S)=C\[SiH2]S  10.2
NC1CS[SiH2]C=C1S >> S[C@]12C[SiH2]SC[C@H]1N2  15.4
NC1CS[SiH2]C=C1S >> NC(C=S)/C(S)=C\[SiH3]  41.9
NC1CS[SiH2]C=C1S >> N=CCS[SiH2]/C=C/S  18.1
NC1CS[SiH2]C=C1S >> CS[SiH2]/C=C(/S)C=N  15.4
F/C=C1/C=CS1.SCN1COC1 >> F/C=C1\SCC1SCN1COC1  -27.2
F/C=C1/C=CS1.SCN1COC1 >> FCC1=CC(SCN2COC2)S1  -25.5
CC[C@]1(C)CC[C@H]1Cl >> C=C(CC)C(Cl)CC  -1.9
CC[C@]1(C)CC[C@H]1Cl >> C=C(CC)CCCCl  -0.5